Addition, calculated (gas phase, electronic energies; relative to separate molecules; closed-shell steps only; ±0.04 eV)

barrier, reaction energy in eV
C=C(Cl)C=N.Nc1nc[nH]c1O | C=C(Cl)C(N)Oc1[nH]cnc1N | 1.09 | -0.58
CP1CC=C1N.FC1=C(S)CC1 | CP1C[C@@H]([C@]2(F)CCC2=S)[C@@H]1N | 1.15 | -1.20
CC(C)SC=S.NC(=S)CF | CC(C)SCSS/C(N)=C/F | 1.29 | -0.19
FC=C=NCCl.NC(=S)C(=O)F | O=C(F)C(=S)N/C(CF)=N\CCl | 1.35 | -1.52
COCC1OP1.N=CCC(=N)F | COC[C@@H]1OP1N[C@@H](F)CC=N | 1.82 | -1.42
FC1=NCC1.NNc1ncc(Br)o1 | NNC1=N[C@@H](N2CC=C2F)[C@H](Br)O1 | 1.87 | -0.28
C=C(F)N=C=O.C=C([SiH3])C#N | CC(F)(CC(=[SiH2])C#N)N=C=O | 1.88 | -0.62
C=CC=C=CC.CC(F)OCF | C/C=C\C(=C/C)[C@@H](F)O[C@@H](C)F | 2.44 | -1.55
C=C(Cl)OCO.C=c1ocn/c1=C/Cl | C=C(Cl)OCO[C@@H](Cl)[C@H]1N=COC1=C | 2.78 | -0.50
CC(=O)C(Cl)Br.O=C(F)C(=O)F | O=C(C[C@@](O)(F)C(=O)F)[C@@H](Cl)Br | 3.52 | -0.48